Calculated relative energies of isomers, eV (gas phase, electronic energies; best shapes found; machine-learned potential)

CSCC1CCOC1  0.00
C=C(CCO)CSC  0.27 ± 0.02
CSCC1(C)CCO1  0.51 ± 0.02

---

NC(=S)CS  0.00
N=C(S)CS  0.51 ± 0.02
C=C(N)SS  0.60 ± 0.02
NC1(S)CS1  0.76 ± 0.02
[NH3+]/C([S-])=C\S  1.42 ± 0.02

---

C=C(C)C(F)CO  0.00
C=CC(F)COC  0.63 ± 0.02
COC[C@H]1C[C@@H]1F  0.98 ± 0.02

---

C=C(C)P(F)C=C=O  0.00
C/C(CC=C=O)=P\F  0.37 ± 0.02
C/C(CC=C=O)=P/F  0.38 ± 0.02
C#COC1(C)CP1F  2.19 ± 0.02

---

CC[C@]1(C)C=C(F)[C@@](C)(P)C1  0.00
CCC(C)=C=C(F)C(C)(C)P  1.16 ± 0.03
CCC(C)=C=C(F)[PH2]=C(C)C  3.15 ± 0.03

---

COC(=S)C(=O)/C=C\O  0.00
COC(=S)/C(O)=C\C=O  0.17 ± 0.03
COc1sc(O)cc1O  0.31 ± 0.03
O/C=C/C1(O)COC1=S  0.81 ± 0.03
COC(=S)C(O)=C=CO  1.21 ± 0.03

---

CC(S)N(C)CCl  0.00
CN(CCl)CCS  0.04 ± 0.02
CC([S-])[NH+](C)CCl  1.01 ± 0.02

---

N#Cc1ccc(CC(N)=S)cc1  0.00
N#Cc1ccc(/C=C(/N)S)cc1  0.60 ± 0.04
N#CC1=C[C@H]2[C@@H](C=C1)[C@@H]2C(N)=S  1.36 ± 0.04

---

CC(C)NC(=S)CBr  0.00
CC(N)CC(=S)CBr  0.68 ± 0.02
C[C@H]1C[C@](S)(CBr)N1  1.04 ± 0.02
C[C@H]1C[C@]([S-])(CBr)[NH2+]1  1.42 ± 0.02

---

NSN/C=C1/CCCSS1  0.00
NS/N=C\C(=S)CCCS  0.78 ± 0.03
NSNCC(=S)CCC=S  1.15 ± 0.03